Computed reactions, easiest found (electronic energies, gas phase; relative to separate molecules; products apart, ions in contact; closed-shell steps only)

Reactions of BrC#CC12CN1N2
  C=NC(=N)C#CBr   barrier 1.00 ± 0.02 eV, energy change -2.23 ± 0.02 eV
  C=C(C#CBr)N=N   barrier 1.68 ± 0.09 eV, energy change -1.37 ± 0.02 eV
  C=N.N#CC#CBr   barrier 2.31 ± 0.02 eV, energy change -1.85 ± 0.02 eV
  N=CC(=N)C#CBr   barrier 2.75 ± 0.02 eV, energy change -2.44 ± 0.02 eV
Reactions of CCCCCCCN
  C=CCCCCC.N   barrier 3.21 ± 0.03 eV, energy change +0.62 ± 0.02 eV  (loss of ammonia)
  C=CCCCN.CC   barrier 4.08 ± 0.09 eV, energy change +0.98 ± 0.02 eV  (loss of ethane)
Reactions of C[C@]12NC[C@H]1S2.S=NC1CNC1
  C[C@@]12S[C@@H]1CN2SNC1CNC1   barrier 0.83 ± 0.04 eV, energy change -1.46 ± 0.04 eV  (addition)
Reactions of CCC1(Br)CCOC1
  Br.C/C=C1\CCOC1   barrier 2.01 ± 0.02 eV, energy change +0.93 ± 0.03 eV  (loss of hydrogen bromide)
  Br.CCC1=CCOC1   barrier 2.13 ± 0.02 eV, energy change +0.88 ± 0.03 eV  (loss of hydrogen bromide)
  CC[C@H]1CCO[C@H]1Br   barrier 2.41 ± 0.03 eV, energy change -0.17 ± 0.02 eV
  CC[C@H]1COC[C@H]1Br   barrier 2.58 ± 0.02 eV, energy change +0.07 ± 0.02 eV
  CC1(CBr)CCOC1   barrier 2.80 ± 0.02 eV, energy change +0.04 ± 0.02 eV
  CCC1=CC[OH+]C1.[Br-]   barrier 3.37 ± 0.02 eV, energy change +2.27 ± 0.03 eV  (loss of bromide)
  CCC(Br)(C=O)CC   barrier 3.93 ± 0.09 eV, energy change -0.13 ± 0.02 eV
  OCC1(Br)CCCC1   barrier 4.28 ± 0.09 eV, energy change -0.39 ± 0.03 eV
Reactions of CC1=NCCCC1C(C)C
  C=C.C=N/C(C)=C/C(C)C   barrier 2.97 ± 0.03 eV, energy change +2.09 ± 0.03 eV  (retro-[4+2] cycloaddition)
  C=C.C=N/C(C)=C\C(C)C   barrier 3.53 ± 0.03 eV, energy change +2.09 ± 0.03 eV  (retro-[4+2] cycloaddition)
  C=C[C@H](C(C)C)[C@H](C)N=C   barrier 4.04 ± 0.03 eV, energy change +1.23 ± 0.03 eV
  C=C/N=C(/C)C(C)C(C)C   barrier 4.31 ± 0.09 eV, energy change +0.82 ± 0.03 eV
Reactions of CS(=O)C=[N+]=NC(C)(C)C
  [CH2+]S(=O)/C=N\NC(C)(C)C   barrier 1.33 ± 0.03 eV, energy change +1.08 ± 0.03 eV  ([1,5] hydrogen shift)
  CC(C)CC([N+]#N)S(C)=O   barrier 1.52 ± 0.03 eV, energy change -0.79 ± 0.03 eV
  CC(C)=[N+](C)/N=C\S(C)=O   barrier 1.63 ± 0.03 eV, energy change -1.01 ± 0.03 eV  ([1,2] shift of a group)
  C[S+](O)C#[N+][N-]C(C)(C)C   barrier 1.74 ± 0.03 eV, energy change +0.50 ± 0.03 eV  ([1,3] hydrogen shift)
  [CH2-][S+](O)C=[N+]=NC(C)(C)C   barrier 2.46 ± 0.03 eV, energy change +1.23 ± 0.03 eV  ([1,3] hydrogen shift)